Lowest calculated barriers found (electronic energies, gas phase; relative to separate molecules; ±4 kJ/mol)

From N=C=NCc1ccccc1.NO
  N=C(NO)NCc1ccccc1   barrier 113 kJ/mol   energy change -107 kJ/mol  (addition)
  NO/C(N)=N\Cc1ccccc1   barrier 158 kJ/mol   energy change -93 kJ/mol  (addition)
  N=C=NCC1=CC=CCC1NO   barrier 261 kJ/mol   energy change 49 kJ/mol  (addition)
  N=C=NCC1=CC(NO)CC=C1   barrier 281 kJ/mol   energy change 59 kJ/mol  (addition)